Calculated barriers (electronic energies, gas phase; closed-shell steps only)

C#CCc1cccc(OC)c1

| product | barrier (kJ/mol) | kind |
|---|---|---|
| COC1=CC2=CC=CC2C=C1 | 287 ± 2 |  |

* * *

Oc1cccc(C(F)(F)F)c1

| product | barrier (kJ/mol) | kind |
|---|---|---|
| O=C1C=CC=C(C(F)(F)F)C1 | 306 ± 3 | [1,3] hydrogen shift |
| O=C1C=C(C(F)(F)F)C=CC1 | 311 ± 3 | hydrogen shift |
| [OH2+]c1[c-]c(C(F)(F)F)ccc1 | 370 ± 3 | [1,3] hydrogen shift |
| OC1=C=C(C(F)(F)F)C=CC1 | 460 ± 3 |  |

* * *

CC(C)(C)c1cccc([N+](=O)[O-])c1

| product | barrier (kJ/mol) | kind |
|---|---|---|
| CC(C)(C)c1cccc(ON=O)c1 | 271 ± 4 | [1,2] shift of a group |
| CC(C)(C)C1=CC2=[N+]([O-])OC2C=C1 | 275 ± 4 | ring closure (ring of 4) |

* * *

CC#Cc1cccc(NC(C)=O)c1

| product | barrier (kJ/mol) | kind |
|---|---|---|
| C.CC#Cc1cccc(N=C=O)c1 | 352 ± 4 | loss of methane |

* * *

O=C(O)c1cccc(C2CC2)c1

| product | barrier (kJ/mol) | kind |
|---|---|---|
| C/C=C/c1cccc(C(=O)O)c1 | 266 ± 9 |  |
| C=CCc1cccc(C(=O)O)c1 | 266 ± 9 |  |
| O=C=O.c1ccc(C2CC2)cc1 | 310 ± 2 | loss of carbon dioxide |

* * *

O=C(O)Cc1cccc(-c2ccc(F)cc2)c1

| product | barrier (kJ/mol) | kind |
|---|---|---|
| Cc1cccc(-c2ccc(F)cc2)c1.O=C=O | 313 ± 5 | loss of carbon dioxide |

* * *

C#Cc1cccc(S)c1

| product | barrier (kJ/mol) | kind |
|---|---|---|
| C#CC1=CC=CC(=S)C1 | 270 ± 3 | hydrogen shift |
| C#CC1=CC(=S)CC=C1 | 272 ± 3 | [1,3] hydrogen shift |
| C=C1C2=CC=CC(=S)C12 | 366 ± 3 |  |

* * *

CS(=O)c1cccc(S)c1

| product | barrier (kJ/mol) | kind |
|---|---|---|
| [CH2-][S+](O)c1cccc(S)c1 | 213 ± 3 | [1,3] hydrogen shift |
| C[S+]1OC2C=C[C-]1C=C2S | 363 ± 3 | ring closure (ring of 6) |

* * *

CS(=O)c1cccc(C(=O)O)c1

| product | barrier (kJ/mol) | kind |
|---|---|---|
| [CH2-][S+](O)c1cccc(C(=O)O)c1 | 215 ± 4 | [1,3] hydrogen shift |

* * *

N#CCc1cccc(C(N)=O)c1

| product | barrier (kJ/mol) | kind |
|---|---|---|
| N#CCc1cccc(C(=N)O)c1 | 195 ± 4 | [1,3] hydrogen shift |
| NC(=O)c1cccc(C2C=N2)c1 | 328 ± 9 |  |
| N#CCc1ccccc1.N=C=O | 345 ± 4 | loss of isocyanic acid |

* * *

NCc1cccc(C=O)c1

| product | barrier (kJ/mol) | kind |
|---|---|---|
| O=CC1=CC2(CC=C1)CN2 | 357 ± 9 |  |
| O=C[C@@H]1C=CC=C2CN[C@H]21 | 426 ± 3 |  |
| C=N.O=Cc1ccccc1 | 447 ± 3 |  |

* * *

O=[N+]([O-])c1cccc(-c2ccncc2)c1

| product | barrier (kJ/mol) | kind |
|---|---|---|
| [O-][N+]1=C2C=CC=C(c3ccncc3)C2O1 | 267 ± 4 | ring closure (ring of 4) |
| O=NOc1cccc(-c2ccncc2)c1 | 270 ± 4 | [1,2] shift of a group |